Computed reactions, easiest found (gas phase, no zero-point energy; reactants and products apart; from a machine-learned potential, ±0.7 kcal/mol)

From C#C/C(P)=C/C.C=CONSC

| product | reaction energy (kcal/mol) | barrier (kcal/mol) | kind |
|---|---|---|---|
| CSNO[C@@H]1CC=C=C(P)[C@@H]1C | -18.3 | 29.9 | [4+2] cycloaddition |

* * *

From B/C(F)=C/OC(=O)N=C=C

| product | reaction energy (kcal/mol) | barrier (kcal/mol) | kind |
|---|---|---|---|
| BC(F)(C=O)C(=C)N=C=O | -18.7 | 27.1 | [3,3] sigmatropic shift |
| BC(F)=C=O.C=CN=C=O | -0.4 | 45.0 |  |
| B/C(F)=C/Oc1ncco1 | -13.1 | 67.5 |  |

* * *

From C#CP(CS)CBr

| product | reaction energy (kcal/mol) | barrier (kcal/mol) | kind |
|---|---|---|---|
| C#C[PH]1(CBr)CS1 | 28.4 | 38.6 |  |
| C=C=PCBr.C=S | 30.2 | 39.1 |  |
| BrCP1#CCSC1 | 27.8 | 44.8 |  |
| C#CP(=C)(Br)CS | 11.3 | 51.0 | [1,2] shift of a group |
| C=P(=C=CBr)CS | 37.2 | 58.8 | [1,4] shift of a group |
| C#CP(Br)CCS | -15.1 | 64.8 |  |

* * *

From C=CN(CN)C(=O)CCC

| product | reaction energy (kcal/mol) | barrier (kcal/mol) | kind |
|---|---|---|---|
| C=C/N=C(\O)CCC.C=N | 33.7 | 46.2 |  |
| C/C=N/C(=O)CCC.C=N | 25.0 | 51.6 |  |
| C=C.C=CN(CN)C(=C)O | 49.8 | 71.9 | loss of ethylene |